[1,5] hydrogen shift: 5 computed examples (gas phase, no zero-point energy)

(barrier, reaction energy; kJ/mol)
- FC1=C(F)N=CCC1 → FC1=CCCN=C1F: 188 ± 2, -23 ± 2
- C/C=C/C(=N)/C(N)=C\C → C=C/C(N)=C(N)/C=C/C: 145 ± 3, +8 ± 3
- OC1C=CC=N1 → Oc1ccc[nH]1: 142 ± 2, -69 ± 2
- CC[CH+]CCOC → C=[O+]CCCCC: 11 ± 1, -54 ± 1
- CCO/C(S)=N/C(CC)=N\C → CCOC(=S)/N=C(/CC)NC: 114 ± 3, -43 ± 3